Lowest calculated barriers found (electronic energies, gas phase; reactants and products apart; machine-learned potential)

Start: CCCC(N)([SiH3])N(O)C(C)=O

| product | barrier (kJ/mol) | reaction energy (kJ/mol) |
|---|---|---|
| C/C(O)=N\O.CCCC(=N)[SiH3] | 122 ± 3 | +103 ± 3 |
| CCC/C(N)=N/C(C)=O.O[SiH3] | 183 ± 3 | -252 ± 3 |
| C/C(O)=N\O.CCCC(N)=[SiH2] | 211 ± 3 | +180 ± 3 |
| CC/C=C(/[SiH3])N(O)C(C)=O.N | 316 ± 3 | +59 ± 3 |

Start: O.O=C/C=C/CC(=O)O

| product | barrier (kJ/mol) | reaction energy (kJ/mol) |
|---|---|---|
| O=C(O)CC(O)/C=C\O | 97 ± 2 | -37 ± 2 |

Start: C=C/C=C/C#CCC(O)(O)S

| product | barrier (kJ/mol) | reaction energy (kJ/mol) |
|---|---|---|
| C=C/C=C/C#CCC(=O)O.S | 150 ± 3 | -16 ± 3 |
| C=C/C=C/C#CCC(O)=S.O | 159 ± 3 | +21 ± 3 |
| C=C=C/C=C/C=C.O=C(O)S | 185 ± 3 | -10 ± 3 |

Start: O=C/C=C\c1ccco1.O=[O+][O-]

| product | barrier (kJ/mol) | reaction energy (kJ/mol) |
|---|---|---|
| O=C[C@@H]1OOO[C@@H]1c1ccco1 | 22 ± 2 | -196 ± 2 |
| O=C/C=C\C1=C[C@@H]2OOO[C@@H]2O1 | 26 ± 2 | -192 ± 2 |
| O=C/C=C\[C@@]12OC=C[C@@H]1OOO2 | 34 ± 2 | -155 ± 2 |
| O=C(/C=C\c1ccco1)OOO | 71 ± 9 | -267 ± 2 |
| O=C/C(=C\c1ccco1)OOO | 139 ± 9 | -197 ± 2 |